Isomers by computed energy, kJ/mol (electronic energies, gas phase; best shapes found; machine-learned potential, ±2 kJ/mol)

isomer,energy
CSC(=O)C1=C(N)CC=C1,0
CSC(=O)C1=CCCC1=N,24
CC/C=C(\C#N)C(=O)SC,37
CSC(=O)/C=C/CCC#N,42
C/C=C\C(=C=N)C(=O)SC,133

---

isomer,energy
O=CC1(CCl)CP1,0
O=C[C@H]1P[C@@H]1CCl,4
O/C=C/C(=P)CCl,43
C=C1[C@H](PCl)[C@@H]1O,79
O[C@H]1[C@H]2P[C@@]12CCl,121
OPC1(CCl)C=C1,130
OPC1C=C1CCl,132